Loss of hydrogen: 6 computed examples (gas phase, no zero-point energy; products apart, ions in contact; closed-shell steps only; ±0.4 kcal/mol)

(reaction energy, barrier; kcal/mol)
C#CC(O)[SiH3] → C#CC1O[SiH2]1.[H][H]: 21.3, 62.9
CCC([SiH3])S → CCC(=[SiH2])S.[H][H]: 52.4, 99.0
OC1=C(S)C1 → OC1=CC1=S.[H][H]: 17.3, 57.9
OCSC#[S+] → O=CSC#[S+].[H][H]: 32.4, 94.1
N[C@@H]1C[C@@H](O)[SiH2]1 → O=CCC1[NH2+][SiH-]1.[H][H]: 32.1, 66.5
CCN/C=C(/C)O → CC/N=C/C(C)=O.[H][H]: 22.2, 72.7